[R]C=CC=O with hydrogen cyanide (addition): computed barriers against R (gas phase, no zero-point energy; relative to separate molecules; lowest routes found)

R = 4-(trifluoromethyl)phenyl: C#N.O=C/C=C/c1ccc(C(F)(F)F)cc1 → N=CC(C=C=O)c1ccc(C(F)(F)F)cc1

barrier, kcal/mol
C#N.CC(=O)/C=C/C=O → CC(=O)C(C=N)C=C=O: 46.5 ± 0.6
C#N.C=CC=O → N=CCC=C=O: 46.7 ± 0.4
C#N.O=C/C=C/[SiH3] → N=CC([SiH3])C=C=O: 47.1 ± 0.5
C#N.O=C/C=C/F → N=CC(F)C=C=O: 49.2 ± 0.5
C#N.O=C/C=C/c1ccc(Cl)cc1 → N=CC(C=C=O)c1ccc(Cl)cc1: 49.6 ± 0.9
C#N.O=C/C=C/C1CO1 → N=C[C@H](C=C=O)[C@H]1CO1: 50.1 ± 0.6
C#N.O=C/C=C/c1ccc(C(F)(F)F)cc1 → N=CC(C=C=O)c1ccc(C(F)(F)F)cc1: 50.1 ± 1.1